Calculated barriers (gas phase, no zero-point energy; relative to separate molecules; ±0.8 kcal/mol)

reactant: CC[OH:3].CN(C)/C=C/C[C:1](O)=[O:2]
product: CC[O:3][C:1](O)(C/C=C/N(C)C)[OH:2]
bonds: broken O3-H4; formed C1-O3, O2-H4
barrier: 39 kcal/mol